Calculated reactions and barriers (electronic energies, gas phase; relative to separate molecules)

reactant: C/[N:1]=C1/CC1Cl.O=[C:2]=C1NCN1
product: C/[N+:1](=C1/CC1Cl)[C:2]([O-])=C1NCN1
bonds: formed N1–C2
barrier: -4.2 ± 0.8 kcal/mol
reaction energy: -22.9 ± 2.2 kcal/mol

reactant: C/[N:1]=[C:2]1/CC1Cl.O=[C:3]=[C:4]1NCN1
product: C[N:1]1[C@:2]2(C[C@H]2Cl)[C:3](=O)[C:4]12NCN2
bonds: formed N1–C4, C2–C3
barrier: 0.6 ± 0.8 kcal/mol
reaction energy: -55.6 ± 0.8 kcal/mol